Computed reactions and their energies (electronic energies, gas phase; products apart, ions in contact; closed-shell steps only)

CC(=C=O)OC1CN1

| product | reaction energy (kcal/mol) |
|---|---|
| C[C@]12O[C@H]1CNC2=O | -53.7 ± 0.6 |
| C1=NC1.CC(=O)C=O | 5.5 ± 0.6 |
| C1=NC1.CC1OC1=O | 18.4 ± 0.6 |
| C[C@H]1O[C@H]2N[C@H]2C1=O | -31.5 ± 0.6 |
| C1=NC1.CC(O)=C=O | 26.0 ± 0.6 |
| C1=[NH+]C1.CC([O-])=C=O | 59.5 ± 2.1 |
| C/N=C/OC(C)=C=O | -18.9 ± 0.6 |
| C=NCOC(C)=C=O | -8.4 ± 0.6 |


C[SiH2]C(O)(PN)C(C)=N

| product | reaction energy (kcal/mol) |
|---|---|
| C[SiH2]/C(=P/N)C(C)=N.O | -6.7 ± 0.7 |
| C[SiH2]/C(=P\N)C(C)=N.O | -0.1 ± 0.6 |
| CC(=N)/C(O)=P\N.C[SiH3] | 20.8 ± 0.6 |
| C[SiH2][C@]1(PN)O[C@@]1(C)N | 12.6 ± 0.7 |
| C[SiH2]C(=O)C(C)=N.NP | 19.4 ± 0.7 |